Computed reactions and barriers (electronic energies, gas phase; closed-shell steps only; from a machine-learned potential)

c1c[c:2]([Cl:3])[n:1]cn1>>c1c[c-:2][n+:1]([Cl:3])cn1
broken C2–Cl3; formed N1–Cl3
ΔE 304 ± 2 kJ/mol   Ea = 382 ± 9 kJ/mol

Clc1ccn[cH:1][n:2]1>>ClC(/C=C\[N+]#[C-:1])=[NH:2]
broken C1–N2, C1–H3; formed N2–H3
ΔE 190 ± 2 kJ/mol   Ea = 388 ± 2 kJ/mol

Clc1ccn[cH:1][n:2]1>>Clc1ccn[c-:1][nH+:2]1
broken C1–H3; formed N2–H3
ΔE 216 ± 2 kJ/mol   Ea = 395 ± 2 kJ/mol

Clc1nc[n:2]c[cH:1]1>>ClC1=[C:1]=C[NH:2]C=N1
broken C1–H3; formed N2–H3
ΔE 236 ± 2 kJ/mol   Ea = 507 ± 2 kJ/mol

Clc1[cH:1]cnc[n:2]1>>ClC1=[C:1]=CN=C[NH:2]1
broken C1–H3; formed N2–H3
ΔE 242 ± 2 kJ/mol   Ea = 530 ± 2 kJ/mol